Loss of hydrogen fluoride, calculated (electronic energies, gas phase; products apart; closed-shell steps only; machine-learned potential, ±3 kJ/mol)

(barrier, reaction energy; kJ/mol)
CCC(CO)/C(F)=C\Cl | CCC(C#CCl)CO.F | 334 | 127
C[SiH2]C(C)(CS)NCF | C=NC(C)(CS)[SiH2]C.F | 178 | 58
C=CC(F)/C=C/O | C=C=C/C=C/O.F | 276 | 85
C[BH-](C)[S+]1CC1CF | C=C1C[S+]1[BH-](C)C.F | 314 | 92
O=C1NC(=O)[C@H](C(F)F)[C@H]1F | F.O=C1NC(=O)C(F)/C1=C\F | 275 | 84
CCC/C=C\CF | C=C/C=C/CC.F | 255 | 26
CC=C=C(F)CCN | CC=C=C=CCN.F | 286 | 74
C[C@H]1C[C@@H](N)[C@](O)(F)O1 | C[C@H]1C[C@@H](N)C(=O)O1.F | 149 | 3
C=C(CO)[C@H]1O[C@]1(C)F | C=C(CO)C1OC1=C.F | 283 | 125
CCC(F)(Cl)N(CO)CF | C/C=C(\Cl)N(CO)CF.F | 230 | 66
C=C=C1CSC(=O)OC1F | C#CC1=COC(=O)SC1.F | 272 | 56
CC=C=C(F)CCN | C=CC#CCCN.F | 275 | 39
CCC(F)(OC)S[SiH3] | C/C=C(/OC)S[SiH3].F | 205 | 76
CCC(F)(Cl)Br | C/C=C(/Cl)Br.F | 291 | 62
CC(NN)C(F)=C=C=O | CC(=C=C=C=O)NN.F | 292 | 92